Easiest reactions found, calculated (electronic energies, gas phase; products apart; closed-shell steps only; from a machine-learned potential)

**C=CC(=O)CCO**
  C=CC(=C)O.C=O   Ea = 39.7 ± 0.3 kcal/mol, energy change 30.1 ± 0.3 kcal/mol  (loss of formaldehyde)
  C=CC1(O)CCO1   Ea = 55.2 ± 0.3 kcal/mol, energy change 17.5 ± 0.3 kcal/mol
  O=C1CCOCC1   Ea = 58.5 ± 0.3 kcal/mol, energy change -9.0 ± 0.3 kcal/mol
  CC1OCCC1=O   Ea = 62.6 ± 0.3 kcal/mol, energy change -8.9 ± 0.3 kcal/mol
  C=CC(=O)C=C.O   Ea = 66.9 ± 0.3 kcal/mol, energy change 14.6 ± 0.3 kcal/mol  (loss of water)
  C=C/C(O)=C\CO   Ea = 70.6 ± 0.3 kcal/mol, energy change 12.1 ± 0.3 kcal/mol  ([1,3] hydrogen shift)
  C=C=C(O)CCO   Ea = 74.3 ± 0.3 kcal/mol, energy change 26.9 ± 0.3 kcal/mol  ([1,3] hydrogen shift)
  C=CC(C)=O.C=O   Ea = 94.7 ± 0.3 kcal/mol, energy change 20.4 ± 0.3 kcal/mol  (loss of formaldehyde)

* * *

**C=CC(=O)Cc1cccs1**
  O=C1CCc2ccsc2C1   Ea = 61.5 ± 2.1 kcal/mol, energy change -21.9 ± 0.7 kcal/mol
  C=CC(C=O)c1cccs1   Ea = 69.3 ± 0.7 kcal/mol, energy change 7.1 ± 0.7 kcal/mol
  O=C1C=C2SC=CC2CC1   Ea = 74.9 ± 0.7 kcal/mol, energy change -8.1 ± 0.7 kcal/mol
  C[C@@H]1C(=O)[C@@H]1c1cccs1   Ea = 75.3 ± 2.1 kcal/mol, energy change 21.3 ± 0.7 kcal/mol
  C=C=CC(=S)CC(=O)C=C   Ea = 107.8 ± 0.7 kcal/mol, energy change 44.3 ± 0.7 kcal/mol

* * *

**CC#C/C=C/C(C)=O**
  CC#CC=C=C(C)O   Ea = 70.2 ± 0.3 kcal/mol, energy change 27.4 ± 0.3 kcal/mol  ([1,3] hydrogen shift)
  C=C=C=CCC(C)=O   Ea = 74.3 ± 0.3 kcal/mol, energy change 14.9 ± 0.3 kcal/mol  ([1,5] hydrogen shift)
  C.CC#CC=C=C=O   Ea = 90.4 ± 2.0 kcal/mol, energy change 42.3 ± 0.3 kcal/mol  (loss of methane)
  CC=C=CC1CC1=O   Ea = 91.3 ± 0.3 kcal/mol, energy change 31.0 ± 0.3 kcal/mol

* * *

**C[Si](C)(C)/C=C/C(=O)COC(F)(F)F**
  C[Si](C)(C)/C=C/C(O)=C\OC(F)(F)F   Ea = 64.5 ± 1.0 kcal/mol, energy change 8.4 ± 1.0 kcal/mol  ([1,3] hydrogen shift)
  C[Si](C)(C)/C=C/C(O)=C/OC(F)(F)F   Ea = 73.3 ± 1.0 kcal/mol, energy change 6.1 ± 1.0 kcal/mol  ([1,3] hydrogen shift)
  C[Si](C)(C)C=C=C(O)COC(F)(F)F   Ea = 73.7 ± 1.0 kcal/mol, energy change 21.6 ± 1.0 kcal/mol  ([1,3] hydrogen shift)
  C.C[Si](C)=C=CC(=O)COC(F)(F)F   Ea = 96.7 ± 1.0 kcal/mol, energy change 56.2 ± 1.0 kcal/mol  (loss of methane)

* * *

**O=C(/C=C\F)CCF**
  FCCC1=CC(F)O1   Ea = 55.2 ± 0.6 kcal/mol, energy change 20.4 ± 0.6 kcal/mol  (ring closure (ring of 4))
  C=CC(=O)/C=C\F.F   Ea = 62.1 ± 0.6 kcal/mol, energy change 14.1 ± 0.6 kcal/mol  (loss of hydrogen fluoride)
  C=CF.O=C=CCF   Ea = 66.1 ± 0.6 kcal/mol, energy change 28.7 ± 0.6 kcal/mol
  OC(=C=CF)CCF   Ea = 66.4 ± 0.6 kcal/mol, energy change 25.4 ± 0.6 kcal/mol  ([1,3] hydrogen shift)
  OC(/C=C\F)=C/CF   Ea = 67.9 ± 0.6 kcal/mol, energy change 9.7 ± 0.6 kcal/mol  ([1,3] hydrogen shift)
  O=C1C[C@@H](F)[C@@H]1CF   Ea = 79.7 ± 0.6 kcal/mol, energy change 1.3 ± 0.6 kcal/mol
  O=C1C[C@@H](F)[C@H](F)C1   Ea = 89.9 ± 0.6 kcal/mol, energy change -21.1 ± 0.6 kcal/mol

* * *

**O=C(/C=C/F)CC1CC1**
  C=C(C)CC(=O)/C=C/F   Ea = 69.5 ± 2.1 kcal/mol, energy change -9.1 ± 0.6 kcal/mol